Calculated relative energies of isomers, kcal/mol (gas phase, electronic energies; best shapes found; ±0.5 kcal/mol)

C[SiH2]C=C=N < C[SiH2]C1C=N1 < C[SiH2]C1=CN1
0, 28, 51